[1,2] hydrogen shift: 6 computed examples (gas phase, no zero-point energy; closed-shell steps only; machine-learned potential, ±0.6 kcal/mol)

barrier, reaction energy in kcal/mol
- CC(=O)/N=C(\CN)SN → C/C([O-])=N/C(CN)=[SH]#[NH+]: 82.7, +47.3
- C/C=N\CCC(C)C → C[C]NCCC(C)C: 80.8, +30.9
- C[SiH2]C1=CCS[C]1 → C[SiH2]C1=[C-][S+]=CC1: 33.7, +20.3
- CCN(C)C#CC#CS → CC[N+](C)=C=C=C=C[S-]: 39.5, +9.1
- CO[C@@]12C=NC[C@@H]1[C@@H]2SC → CO[C@@]12[C]NC[C@@H]1[C@@H]2SC: 77.7, +28.7
- C[SiH2]C1=CCS[C]1 → C[SiH2]c1[c-][sH+]cc1: 42.8, +26.1